Easiest reactions found, calculated (gas phase, electronic energies; relative to separate molecules; products apart, ions in contact; closed-shell steps only; from a machine-learned potential)

Reactions of C/C=N/C(Cl)C(=S)N(C)O
1. C[C@H]1N=C(Cl)[C@@H](N(C)O)S1; barrier 270 ± 3 kJ/mol; energy change -20 ± 3 kJ/mol
2. C=NC(=S)C(Cl)/N=C/C.O; barrier 297 ± 3 kJ/mol; energy change -41 ± 3 kJ/mol
3. C=CNC(Cl)C(=S)N(C)O; barrier 315 ± 3 kJ/mol; energy change 11 ± 3 kJ/mol


Reactions of CC#CC1=COCN1C
1. C=[N+](C)/C(C#CC)=C\[O-]; barrier 84 ± 3 kJ/mol; energy change 36 ± 3 kJ/mol
2. C=NCOC=C=C=CC; barrier 253 ± 3 kJ/mol; energy change 85 ± 3 kJ/mol
3. CC#C[C-]1COC=[N+]1C; barrier 254 ± 3 kJ/mol; energy change 111 ± 3 kJ/mol
4. C=C=C=C1COCN1C; barrier 294 ± 3 kJ/mol; energy change 36 ± 3 kJ/mol


Reactions of O[C@H]1C[C@@H](OC[SiH3])CN1
1. NCC(CC=O)OC[SiH3]; barrier 176 ± 3 kJ/mol; energy change 32 ± 3 kJ/mol
2. O.[SiH3]COC1CC=NC1; barrier 223 ± 3 kJ/mol; energy change 44 ± 3 kJ/mol
3. O[C@H]1[CH-][C@@H](OC[SiH3])C[NH2+]1; barrier 302 ± 3 kJ/mol; energy change 238 ± 3 kJ/mol
4. CC(CNC=O)OC[SiH3]; barrier 329 ± 3 kJ/mol; energy change -41 ± 3 kJ/mol
5. CC(C/N=C\O)OC[SiH3]; barrier 401 ± 3 kJ/mol; energy change 32 ± 3 kJ/mol


Reactions of C=NOC(=S)/N=C/C
1. C#N.C/C=N/C(=O)S; barrier 99 ± 2 kJ/mol; energy change -150 ± 2 kJ/mol
2. CC(CN=O)N=C=S; barrier 173 ± 2 kJ/mol; energy change -11 ± 2 kJ/mol
3. C=CN1CNOC1=S; barrier 254 ± 3 kJ/mol; energy change -46 ± 2 kJ/mol


Reactions of C=C/C=C/N(/C=N/N)CC
1. C=C.C=CC/C=N\C=N\N; barrier 282 ± 3 kJ/mol; energy change 129 ± 3 kJ/mol
2. C#[N+]N.C=C/C=C/[N-]CC; barrier 363 ± 9 kJ/mol; energy change 349 ± 9 kJ/mol
3. C/C=C/[C@H]1[C@@H](C)N1/C=N/N; barrier 408 ± 3 kJ/mol; energy change 54 ± 3 kJ/mol


Reactions of O=C1N[C@H]2N[C@H]2S1
1. NC1C=NC(=O)S1; barrier 233 ± 2 kJ/mol; energy change -39 ± 2 kJ/mol
2. NC1C=N1.O=C=S; barrier 285 ± 2 kJ/mol; energy change 112 ± 2 kJ/mol
3. O=C1NCN=CS1; barrier 288 ± 2 kJ/mol; energy change -50 ± 2 kJ/mol
4. O=C1NC(C=S)N1; barrier 289 ± 2 kJ/mol; energy change 33 ± 2 kJ/mol
5. N=CC1NC(=O)S1; barrier 290 ± 2 kJ/mol; energy change -8 ± 2 kJ/mol
6. O=C=N[C@H]1N[C@H]1S; barrier 291 ± 2 kJ/mol; energy change 67 ± 2 kJ/mol
7. O=C(S)NC1C=N1; barrier 303 ± 2 kJ/mol; energy change 103 ± 2 kJ/mol
8. OC(=S)NC1C=N1; barrier 304 ± 2 kJ/mol; energy change 121 ± 2 kJ/mol
9. N=C(O)SC1C=N1; barrier 313 ± 2 kJ/mol; energy change 156 ± 2 kJ/mol


Reactions of CN(C)CC(O)=S
1. CN(C)CC(=O)S; barrier 129 ± 2 kJ/mol; energy change -9 ± 2 kJ/mol
2. C=C(O)S.C=NC; barrier 236 ± 2 kJ/mol; energy change 130 ± 2 kJ/mol
3. CN(C)C=C=S.O; barrier 350 ± 2 kJ/mol; energy change 139 ± 2 kJ/mol


Reactions of C/C=C(\S)CBr.C=CC(=C)OCl
1. C=C(OCl)[C@H](C)[C@@H](C)C(=S)CBr; barrier 92 ± 4 kJ/mol; energy change -101 ± 4 kJ/mol
2. C[C@H]1CC=C(OCl)C[C@]1(S)CBr; barrier 100 ± 4 kJ/mol; energy change -177 ± 4 kJ/mol
3. C[C@H]1CC(OCl)=CC[C@]1(S)CBr; barrier 100 ± 4 kJ/mol; energy change -176 ± 4 kJ/mol
4. C=CC(=O)CC(C)C(=[SH+])CBr.[Cl-]; barrier 104 ± 9 kJ/mol; energy change 9 ± 9 kJ/mol
5. C/C=C(/CBr)SC/C=C(\C)OCl; barrier 113 ± 4 kJ/mol; energy change -83 ± 4 kJ/mol
6. C=C[C@](C)(OCl)[C@@H](C)/C(S)=C/Br; barrier 170 ± 4 kJ/mol; energy change -79 ± 4 kJ/mol


Reactions of N/N=C/[C@](N)(O)[C@H](S)NN
1. N/N=C/[C@](N)(O)[C@H]([S-])[NH2+]N; barrier 121 ± 3 kJ/mol; energy change 28 ± 3 kJ/mol
2. N.N/N=C/C(=O)C(S)NN; barrier 191 ± 3 kJ/mol; energy change 36 ± 3 kJ/mol
3. N=C(/C=N/N)C(S)NN.O; barrier 251 ± 3 kJ/mol; energy change 43 ± 3 kJ/mol
4. N.N#C[C@](N)(O)[C@H](S)NN; barrier 271 ± 3 kJ/mol; energy change -61 ± 3 kJ/mol
5. N.N=C(S)C(N)(O)/C=N/N; barrier 282 ± 3 kJ/mol; energy change -71 ± 3 kJ/mol


Reactions of C[SiH](C=O)/C=C\F
1. C#C.C[SiH](F)C=O; barrier 194 ± 2 kJ/mol; energy change -16 ± 2 kJ/mol
2. C[SiH2]/C=C\F.[C-]#[O+]; barrier 199 ± 2 kJ/mol; energy change -8 ± 2 kJ/mol
3. C[Si](/C=C\F)=C/O; barrier 267 ± 2 kJ/mol; energy change 100 ± 2 kJ/mol
4. C/C=[O+]\[SiH-]/C=C\F; barrier 268 ± 2 kJ/mol; energy change 138 ± 9 kJ/mol
5. C[Si]1=CC(F)OC1; barrier 277 ± 2 kJ/mol; energy change 56 ± 2 kJ/mol


Reactions of C=C/N=C\C(=S)C(C)C=C
1. C=C/C(C)=C1/SC1/N=C\C; barrier 153 ± 3 kJ/mol; energy change -9 ± 3 kJ/mol


Reactions of C/C(S)=C1\CN1.CN(O)P(C)O
1. CC(=[SH+])C1CN1.CN(O)P(C)[O-]; barrier 166 ± 4 kJ/mol; energy change 104 ± 9 kJ/mol
2. C[C-]([SH+]P(C)(=O)N(C)O)C1CN1; barrier 200 ± 9 kJ/mol; energy change 45 ± 4 kJ/mol
3. C[C@H](S)[C@@]1(ON(C)P(C)O)CN1; barrier 204 ± 4 kJ/mol; energy change -122 ± 4 kJ/mol